Computed reactant, transition state and product (electronic energies, gas phase; ±0.8 kcal/mol)

N#C/C=C\c1ccco1.O=N[O-] → N#C\C=C/C([O-])=C/C=C/ON=O

Start (Å)
C -1.717 0.120 1.629
C -2.043 -1.038 2.250
C -1.458 -2.312 2.008
N -1.044 -3.389 1.883
C -0.750 0.372 0.618
C -0.422 1.551 -0.006
C 0.608 1.250 -0.934
C 0.837 -0.088 -0.815
O 0.020 -0.637 0.126
H -2.264 1.003 1.935
H -2.817 -1.027 3.003
H -0.879 2.505 0.194
H 1.149 1.876 -1.622
H 1.540 -0.719 -1.341
O 2.848 1.344 -3.101
N 3.450 0.289 -3.429
O 3.083 -0.763 -2.840

Saddle point (Å), 44.1 kcal/mol above the start
C -1.670 0.251 1.555
C -2.050 -0.856 2.225
C -1.522 -2.171 2.056
N -1.207 -3.288 2.045
C -0.650 0.347 0.525
C -0.351 1.550 -0.081
C 0.682 1.375 -1.042
C 1.204 0.149 -1.231
O 0.023 -0.675 0.132
H -2.174 1.177 1.805
H -2.828 -0.784 2.972
H -0.822 2.496 0.136
H 1.073 2.191 -1.629
H 1.574 -0.839 -1.358
O 2.461 0.757 -2.589
N 3.251 -0.086 -3.158
O 3.148 -1.259 -2.803

Product (Å), 11.3 kcal/mol from the start
C -1.620 0.158 1.526
C -2.080 -0.880 2.250
C -1.634 -2.237 2.170
N -1.418 -3.373 2.261
C -0.555 0.086 0.502
C -0.253 1.315 -0.105
C 0.739 1.480 -1.110
C 1.526 0.509 -1.632
O -0.016 -1.023 0.256
H -2.069 1.128 1.712
H -2.865 -0.722 2.976
H -0.805 2.191 0.210
H 0.887 2.481 -1.504
H 1.510 -0.530 -1.358
O 2.428 0.927 -2.605
N 3.256 -0.029 -3.194
O 3.109 -1.144 -2.796

Bond lengths, start to saddle to product (Å; atoms in order): C8-O9 1.36, 1.98, 2.88; C8-O15 3.36, 1.95, 1.39